Calculated reaction energies (electronic energies, gas phase; products apart; closed-shell steps only; ±0.5 kcal/mol)

Reactions of C=C(F)CN(C)CS
1. C=C(F)C[NH+](C)C[S-]; ΔE +17 kcal/mol
2. CN1CSC(C)(F)C1; ΔE -21 kcal/mol
3. C=C(C)F.C=NCS; ΔE +13 kcal/mol
4. C=C(F)C[NH+](C)[CH-]S; ΔE +48 kcal/mol
5. C=C=CN(C)CS.F; ΔE +22 kcal/mol

Reactions of N#COCBr
1. O=C=NCBr; ΔE -28 kcal/mol
2. C=O.N#CBr; ΔE +12 kcal/mol
3. O=CBr.[C-]#[NH+]; ΔE +9 kcal/mol
4. C#N.O=CBr; ΔE -6 kcal/mol
5. N#CCOBr; ΔE +19 kcal/mol

Reactions of C=C=C(O)OCOCC
1. C=CC(=O)OCOCC; ΔE -43 kcal/mol
2. C=C=C=O.CCOCO; ΔE +10 kcal/mol
3. CC#CO.CCOC=O; ΔE -4 kcal/mol
4. C=C(CC)C(=O)O.C=O; ΔE -40 kcal/mol